Calculated relative energies of isomers, kcal/mol (gas phase, electronic energies; best shapes found; from a machine-learned potential)

isomer,energy
CC1(O)N=CSN1C#N,0.0
CC1(C#N)N=CSN1O,30.6 ± 0.6
CC(C#N)(N=O)NC=S,39.4 ± 0.6
CC(C#N)(N=O)/N=C\S,48.7 ± 0.6
CC(=C=N)/N=C\SN=O,65.0 ± 0.6
C/C(C#N)=N\[CH-]/[S+]=N/O,68.8 ± 0.6

---

isomer,energy
C[C@H]1S[C@@]12CO[SiH2]C2(C)C,0.0
CC1(C)[SiH2]OCC12CCS2,2.6 ± 0.7
C=CC1(S)CO[SiH2]C1(C)C,8.4 ± 0.7
C=CC(=S)CO[SiH2]C(C)C,18.5 ± 0.7
C/C=C(/S)CO[SiH]=C(C)C,42.3 ± 0.7
C=CC(S)(C=O)C(C)(C)[SiH3],45.4 ± 0.7

---

isomer,energy
O/C=C\O,0.0
OC1CO1,11.3 ± 0.2
O[C]CO,43.4 ± 0.2

---

isomer,energy
CC[C@H](C)[C@@]1(CCl)CS1,0.0
CCC(C)/C(=C\Cl)CS,5.7 ± 0.6
CC[C@H]1C[C@@]1(CS)CCl,9.0 ± 0.6

---

isomer,energy
C=CC(C)NC(=O)CBr,0.0
CC1CCOC(CBr)=N1,1.6 ± 0.6
CC(CC=O)/N=C/CBr,14.8 ± 0.6
C=CC(C)/N=C(\O)CBr,16.1 ± 0.6
CC1CCO/C(=C\Br)N1,16.5 ± 0.6

---

isomer,energy
CCC(F)(F)C(C)C,0.0
CCC(F)C(C)(C)F,7.0 ± 0.6
CC(C)[C@H](F)[C@H](C)F,9.7 ± 0.6

---

isomer,energy
N=CC(=C=O)C(=O)/C=C/Cl,0.0
O=C(C#CCl)C1CNC1=O,22.5 ± 0.7
NCC(=C=O)C(=O)C#CCl,30.7 ± 0.7
O=C1NC/C1=C(\O)C#CCl,31.4 ± 0.7
O=C=C1C[NH2+]/C(=[C-]/Cl)C1=O,56.1 ± 0.7
NCC#COC(Cl)=C=C=O,68.6 ± 0.7
NCC1=C2OC2=C(Cl)C1=O,96.3 ± 0.7

---

isomer,energy
CCC1(F)CCC(=S)NC1,0.0
CC1(CF)CCC(=S)NC1,3.6 ± 0.7
CC1(CF)CCC(S)=NC1,13.1 ± 0.7
FC[C@]12CC[C@](S)(C1)NC2,15.7 ± 0.7
CC1(CF)CC=C(S)NC1,18.1 ± 0.7
C=NC(=S)CCC(C)CF,33.4 ± 0.7

---

isomer,energy
N#C/C=N\NC=O,0.0
N#C[C@H]1O[C@H]2NN12,50.0 ± 0.5
N=C=COC1N=N1,63.6 ± 0.5

---

isomer,energy
C[C@H]1CC[C@@H](Cl)[C@@H]1O,0.0
C[C@H]1CC[C@H](Cl)[C@H]1O,1.3 ± 0.6
C[C@H]1CC[C@H]1[C@@H](O)Cl,20.2 ± 0.6